Isomers, calculated energies in kcal/mol (electronic energies, gas phase; best shapes found)

CC(=N)C(C)(O)CN=C=N  0.0
CC(=O)C(C)(C)NNC#N  12.9 ± 0.7
C[C@@]1(O)C[C@]1(C)NNC#N  36.0 ± 0.7

CCCC[C+](C)C  0.0
CC[CH+]CC(C)C  9.1 ± 0.3
C[CH+]CC(C)CC  9.9 ± 0.3
C[CH+]CCC(C)C  10.8 ± 0.3
CCC[CH+]C(C)C  11.5 ± 0.3

O=C1CN(B2CCOC2=O)CN1  0.0
CC(=O)N/C=N\B1CCOC1=O  9.1 ± 0.8
O=C1CN([BH-]2CCOC2=O)C=[NH+]1  12.5 ± 0.8
O=C1OCC[BH-]1N1C=[N+]=C(O)C1  23.6 ± 0.8
O=C1C=[NH+]C([BH-]2CCOC2=O)N1  37.2 ± 0.8
N=C/[N+](=C\C=O)[BH-]1CCOC1=O  59.2 ± 0.8

NNCC=C=C=S  0.0
[NH-]NC/C=C/C#[S+]  23.6 ± 2.1
N=[NH+]CCC#C[S-]  24.5 ± 2.1

CC1=N[C@H]2OCC[C@@H]12  0.0
C/C=N/C=C/CC=O  0.3 ± 0.6
C/C=N\C=C/CC=O  2.6 ± 0.6
C[C@@H]1N[C@H]2OC=C[C@@H]12  4.9 ± 0.6
C[C@@H]1N=C[C@H]1CC=O  7.9 ± 0.6
C[C@@H]1N=C[C@H]1/C=C/O  15.6 ± 0.6

CNCC(C)=N  0.0
C=C(N)CNC  2.7 ± 0.4
CN/C=C(\C)N  4.2 ± 0.4
CC1(N)CNC1  9.2 ± 0.4
CN1CC1(C)N  15.1 ± 0.4

C=C=NCCC(C)=O  0.0
C=NC(=C)C(C)C=O  1.1 ± 0.6
C=NC(=C)C(=C)CO  11.1 ± 0.6
C=NC(=C)C1(C)CO1  20.4 ± 0.6
CC1(C2=NCC2)CO1  21.2 ± 0.6
C=N[C@@]1(C)C[C@]12CO2  41.6 ± 0.6
C=NC(=C)[C-](C)[O+]=C  57.8 ± 0.6

N#C/C(CN)=C(/O)S  0.0
N#C/C(=C\N)C(O)S  2.0 ± 0.6
N#CC(S)(C=O)CN  6.0 ± 0.6
N#C[C@@]1(CN)S[C@@H]1O  6.7 ± 0.6
N#C/C(=C/SO)CN  20.2 ± 0.6
N#C[C@@]1([C@@H](O)S)CN1  23.9 ± 0.6
N#C[C-](CN)/[S+]=C\O  47.3 ± 0.6